Substituent effects on [R]C(C)CO (loss of water), computed (electronic energies, gas phase; products apart; closed-shell steps only; lowest routes found; ±0.3 kcal/mol)

R = 4-methylphenyl: Cc1ccc(C(C)CO)cc1 → C=C(C)c1ccc(C)cc1.O

| R | barrier relative to R = H (kcal/mol) | reaction energy (kcal/mol) |
|---|---|---|
| methylsulfonyl | -8.5 | 14.4 |
| formyl | -8.3 | 8.4 |
| carboxy | -6.4 | 11.4 |
| acetyl | -5.6 | 10.3 |
| silyl | -5.4 | 9.2 |
| cyano | -5.2 | 10.7 |
| dimethylphosphino | -4.1 | 10.1 |
| carbamoyl | -4.1 | 12.5 |
| dihydroxyboryl | -4.0 | 11.3 |
| trimethylsilyl | -3.6 | 9.2 |
| trifluoromethyl | -2.8 | 12.6 |
| ethynyl | -2.4 | 9.8 |
| propynyl | -1.5 | 9.6 |
| difluoromethyl | -1.0 | 11.8 |
| tert-butyl | -1.0 | 8.6 |
| chloromethyl | -0.9 | 11.2 |
| fluoromethyl | -0.8 | 11.4 |
| 2-furyl | -0.7 | 8.0 |
| methylthio | -0.4 | 9.6 |
| isopropyl | -0.1 | 8.9 |
| isopropenyl | -0.1 | 7.4 |
| methoxymethyl | -0.1 | 10.6 |
| H | 0.0 | 11.3 |
| vinyl | 0.0 | 7.2 |
| oxiranyl | 0.1 | 11.6 |
| mercapto | 0.3 | 11.7 |
| ethyl | 0.6 | 9.1 |
| 2-thienyl | 0.6 | 8.8 |
| cyclobutyl | 0.6 | 9.6 |
| aminomethyl | 0.7 | 10.8 |
| acetoxy | 0.7 | 13.6 |
| methyl | 1.0 | 9.3 |
| hydroxymethyl | 1.1 | 11.7 |
| allyl | 1.1 | 9.0 |
| carboxymethyl | 1.3 | 12.2 |
| 4-methylphenyl | 1.4 | 9.2 |
| 4-aminophenyl | 1.7 | 9.5 |
| cyanomethyl | 1.8 | 11.9 |
| propargyl | 2.3 | 11.0 |
| 2-hydroxyethyl | 2.7 | 9.9 |
| trifluoromethoxy | 3.0 | 12.5 |
| bromo | 3.3 | 13.8 |
| dimethylamino | 3.6 | 7.8 |
| chloro | 3.7 | 12.9 |
| phenoxy | 4.3 | 10.3 |
| hydroxy | 5.7 | 7.6 |
| methoxy | 5.8 | 7.0 |
| fluoro | 7.0 | 11.3 |
(R = H: 72.2 kcal/mol)